Loss of hydrogen cyanide, calculated (gas phase, no zero-point energy; products apart; closed-shell steps only; ±2 kJ/mol)

(reaction energy; kJ/mol)
C=C(Br)CC(=O)CC=N>>C#N.C=C(O)CC(=C)Br  79
C=NC(CC)N=C>>C#N.CC/C=N/C  3
C=NC(C)(C=N)CF>>C#N.C/C(=C\N)CF  4
C=NC(CF)C(C)=O>>C#N.C/C(O)=C/CF  41
C/C=C(/CC)CC#N>>C#N.C=CC(=C)CC  116
CNC(C)(C)COC#N>>C#N.CC1(C)COCN1  -3
C=NC(=O)C(CC)CO>>C#N.CCC(C=O)CO  61
CCO/C=C/C=N>>C#N.C=COCC  59